Substitution at carbon: 4 computed examples (gas phase, no zero-point energy; relative to the pair in contact; products in contact; ±0.8 kcal/mol)

(barrier, reaction energy; kcal/mol)
BrCOc1ccccc1.C=[N+]([O-])[O-] | C=[N+]([O-])OCOc1ccccc1.[Br-] | 9 | -17
BrCOc1ccccc1.C=[N+]([O-])[O-] | O=[N+]([O-])CCOc1ccccc1.[Br-] | 15 | -44
C=[N+]([O-])[O-].CCCCl | C=[N+]([O-])OCCC.[Cl-] | 17 | -8
C=[N+]([O-])[O-].CCCCl | CCCC[N+](=O)[O-].[Cl-] | 19 | -32